Calculated reaction energies (gas phase, no zero-point energy; from a machine-learned potential, ±0.6 kcal/mol)

C=C1S/C(=N\C)CN1C
→ [CH2-][N+]1=C(C)S/C(=N\C)C1: ΔE = +29.4 kcal/mol  ([1,4] hydrogen shift)
→ C/N=C1/CN(C)[C]CS1: ΔE = +32.1 kcal/mol  ([1,2] shift of a group)
→ C=C(S)N(C)C=C=NC: ΔE = +37.7 kcal/mol
→ C=N[C@@]12CN(C)[C@]1(C)S2: ΔE = +25.7 kcal/mol
→ C=C1SC(NC)=CN1C: ΔE = +7.6 kcal/mol  ([1,3] hydrogen shift)
→ C[N-]c1c[n+](C)c(C)s1: ΔE = +11.6 kcal/mol  ([1,4] hydrogen shift)
→ C=NC(=C)SC(=C)NC: ΔE = +21.6 kcal/mol
→ C=CN(C)CC(=S)N=C: ΔE = +22.6 kcal/mol